Computed activation energies (gas phase, electronic energies)

reactant: O=S(CCCl)(=[O:1])[NH2:2]
product: O=S(CCCl)([OH:1])=[NH:2]
bonds: broken N2–H3; formed O1–H3
barrier: 199 ± 2 kJ/mol

reactant: O=[S:2](=O)([CH2:1]CCl)[NH2:3]
product: O=[S:2](=O)=[CH:1]CCl.[NH3:3]
bonds: broken C1–H4, S2–N3; formed N3–H4
barrier: 265 ± 2 kJ/mol

reactant: NS(=O)(=O)[CH2:1][CH2:2][Cl:3]
product: NS(=O)(=O)[CH:1]=[CH2:2].[ClH:3]
bonds: broken C1–H4, C2–Cl3; formed Cl3–H4
barrier: 271 ± 2 kJ/mol

reactant: NS(=O)([CH2:1]CCl)=[O:2]
product: NS(=O)(=[CH:1]CCl)[OH:2]
bonds: broken C1–H3; formed O2–H3
barrier: 273 ± 2 kJ/mol

reactant: N[S:2](=O)(=O)[CH2:1][CH2:3][Cl:4]
product: N[S:2](=O)(=O)[Cl:4].[CH2:1]=[CH2:3]
bonds: broken C1–S2, C3–Cl4; formed S2–Cl4
barrier: 403 ± 9 kJ/mol